Computed reactions and barriers (gas phase, electronic energies; reactants and products apart; from a machine-learned potential, ±0.6 kcal/mol)

C/N=C(\C[CH:3]=[CH2:4])[CH2:1]C#[C:2]C>>C/N=C1\C[CH:3]([CH3:4])[C:2](C)=C=[CH:1]1
broken C1–H5; formed C2–C3, C4–H5
barrier 52.1 kcal/mol   ΔE 1.9 kcal/mol

* * *

CC[C@@H](C=S)[C@@H:1]([NH2:2])[Cl:3]>>CCC(C=S)[CH:1]=[NH:2].[ClH:3]
broken C1–Cl3, N2–H4; formed Cl3–H4
barrier 26.3 kcal/mol   ΔE 17.8 kcal/mol

CC[C@@H:1](C=[S:2])[C@H:3](Cl)[NH2:4]>>CC/[CH:1]=C/[SH:2].Cl[CH:3]=[NH:4]
broken C1–C3, N4–H5; formed S2–H5
barrier 40.2 kcal/mol   ΔE 21.8 kcal/mol

CC[C@H]([C@H](Cl)[NH2:3])[CH:1]=[S:2]>>CC[C@@H]1[C@H](Cl)[NH:3][C@H:1]1[SH:2]
broken N3–H4; formed C1–N3, S2–H4
barrier 41.3 kcal/mol   ΔE 6.8 kcal/mol

N[C@@H](Cl)[C@H:3](C=[S:4])[CH2:2][CH3:1]>>NC(Cl)/[CH:3]=C/[SH:4].[CH2:1]=[CH2:2]
broken C1–H5, C2–C3; formed S4–H5
barrier 49.6 kcal/mol   ΔE 26.7 kcal/mol

C[CH2:1][C@@H:2](C=S)[C@@H:3](N)[Cl:4]>>C[CH2:1][C@@H:3](N)[C@@H:2](C=S)[Cl:4]
broken C1–C2, C3–Cl4; formed C1–C3, C2–Cl4
barrier 59.9 kcal/mol   ΔE 3.7 kcal/mol

CC[C@@H:1](C=[S:2])[C@@H](N)Cl>>CC/[C:1](=C\[SH:2])C(N)Cl
broken C1–H3; formed S2–H3
barrier 63.1 kcal/mol   ΔE -1.1 kcal/mol

* * *

O=[C:2]=C1C2=[CH:3]C12.ONCO[PH2:1]>>O=[C:2](C1=C2C1[CH2:3]2)[PH:1]OCNO
broken P1–H4; formed P1–C2, H4–C3
barrier 24.9 kcal/mol   ΔE -38.4 kcal/mol

O=[C:2]=C1[C:3]2=C[CH:4]12.POCN[OH:1]>>O=[CH:2]C1=[CH:4]C=[C:3]1[O:1]NCOP
broken O1–H5, C3–C4; formed O1–C3, H5–C2
barrier 41.0 kcal/mol   ΔE -46.2 kcal/mol

O=[C:2]=C1C2=[CH:3]C12.ON[CH2:1]OP>>O=[CH:2]C1=C2[C@H]1[C@@H:3]2[C@@H:1](NO)OP
broken C1–H4; formed C1–C3, H4–C2
barrier 59.6 kcal/mol   ΔE -31.0 kcal/mol